Isomers by computed energy, kcal/mol (gas phase, electronic energies; best shapes found; ±0.6 kcal/mol)

CC1(C)C=CC(=N)C1=S < C[C@]12C[C@H]1CC(=N)C2=S < C[C@]12C=CC(=[NH2+])[C@@]1([S-])C2 < C=C(C)/C=C\C(=N)C=S < C=C(C)/C=C\C(N)=C=S
0.0, 7.3, 25.5, 27.0, 34.9